Computed reactions and their energies (electronic energies, gas phase; products apart; from a machine-learned potential, ±0.7 kcal/mol)

C[C@@H](N)[C@@]1(C)NCC=C1N

| product | reaction energy (kcal/mol) | kind |
|---|---|---|
| CC1=C(N)CCN1.CC=N | 20.5 |  |
| C[C@@H](N)[C@@]1(C)NCCC1=N | -1.9 | [1,3] hydrogen shift |
| C.CC(N)c1[nH]ccc1N | -1.4 | loss of methane |
| C=C=C(N)[C@](C)(N)[C@@H](C)N | 23.6 |  |